Loss of ethane: 11 computed examples (gas phase, no zero-point energy; products apart; closed-shell steps only; ±0.6 kcal/mol)

barrier, reaction energy in kcal/mol
C=C(CC)C(N)(O)CC>>C=C(CC)C(N)=O.CC  77  -5
CCOC(C)ONC(=O)CC>>CC.CCOC(C)ON=C=O  83  +26
C=C(O)/C=C(/O)CC>>C=C(O)C=C=O.CC  90  +17
CCC(O)(F)Cl>>CC.O=C(F)Cl  90  +13
CCC(O)C(C)(F)F>>CC.CC(F)(F)C=O  95  +21
CC[C@]1(C)NON(C)[C@@H](C)N1>>CC.CC1=NON(C)C(C)N1  101  +4
C/C=C(\C)CC(N)CC>>C/C=C(\C)CC=N.CC  104  +18
CCC(F)NCNC>>CC.CNC/N=C\F  106  +20
CCC(F)NCNC>>CC.CNC/N=C/F  108  +20
CCC(N)(F)C(Cl)=C=NO>>CC.N=C(F)C(Cl)=C=NO  108  +20
CCC1(C)O[SiH2]CS1>>C=C1O[SiH2]CS1.CC  115  +24